Computed reactions, easiest found (gas phase, no zero-point energy; products apart)

reaction, barrier, reaction energy (eV)
C[C@H]1S[C@@]2(N)N[C@@H]1S2 -> C[C@H]1SC(=[NH2+])N[C@@H]1[S-] | 0.37 ± 0.02 | -0.21 ± 0.03
C[C@H]1S[C@@]2(N)N[C@@H]1S2 -> C[C@@H]1C=[NH+][C@@](N)([S-])S1 | 1.08 ± 0.03 | +0.39 ± 0.03
F[C@]12C[C@H](CS1)O2 -> C=C(F)SCC=O | 1.90 ± 0.02 | -0.08 ± 0.02
F[C@]12C[C@H](CS1)O2 -> C=CCSC(=O)F | 1.92 ± 0.02 | -1.02 ± 0.02
F[C@]12C[C@H](CS1)O2 -> FC1=CC(CS)O1 | 2.26 ± 0.02 | +0.61 ± 0.02
F[C@]12C[C@H](CS1)O2 -> FC(=S)CC1CO1 | 3.21 ± 0.02 | +0.42 ± 0.02
F[C@]12C[C@H](CS1)O2 -> OC1C=C(F)SC1 | 3.45 ± 0.02 | -0.56 ± 0.02
C=C(C)C1N=C1CBr -> C=C(C)C(C#N)CBr | 2.07 ± 0.09 | -1.60 ± 0.02
C=C(C)C1N=C1CBr -> CC(C)=CN=C=CBr | 2.26 ± 0.03 | -0.38 ± 0.02
C=C(C)C1N=C1CBr -> Br.C=C(C)C1=NC1=C | 2.60 ± 0.09 | +0.96 ± 0.03
C=C(C)C1N=C1CBr -> C=C(C)[C@H]1C(=N)[C@@H]1Br | 2.98 ± 0.09 | +0.03 ± 0.02
C=C(C)C1N=C1CBr -> CC(C)=C1N=C1CBr | 3.19 ± 0.03 | +0.36 ± 0.02
C=C(C)C1N=C1CBr -> C[C@H]1C[C@@]12N=C2CBr | 3.93 ± 0.09 | +0.78 ± 0.02